Lowest calculated barriers found (gas phase, electronic energies; products apart, ions in contact; closed-shell steps only; machine-learned potential)

Reactant: O/C(=C/[SiH3])CCl
Product: C=C(O)C([SiH3])Cl
Barrier: 55.2 ± 2.0 kcal/mol
Reaction energy: +2.8 ± 0.4 kcal/mol

Reactant: O/C(=C/[SiH3])CCl
Product: O=C(C[SiH3])CCl
Barrier: 58.7 ± 0.4 kcal/mol
Reaction energy: -8.9 ± 0.4 kcal/mol

Reactant: O/C(=C/[SiH3])CCl
Product: C=C(O)C=[SiH2].Cl
Barrier: 60.6 ± 2.0 kcal/mol
Reaction energy: +34.8 ± 0.4 kcal/mol

Reactant: O/C(=C/[SiH3])CCl
Product: O=C(C=[SiH2])CCl.[H][H]
Barrier: 73.6 ± 0.4 kcal/mol
Reaction energy: +42.1 ± 0.4 kcal/mol

Reactant: O/C(=C/[SiH3])CCl
Product: O.[SiH3]C#CCCl
Barrier: 75.6 ± 0.4 kcal/mol
Reaction energy: +24.5 ± 0.4 kcal/mol

Reactant: O/C(=C/[SiH3])CCl
Product: C/C(O)=C\[SiH2]Cl
Barrier: 77.1 ± 0.4 kcal/mol
Reaction energy: -42.4 ± 0.4 kcal/mol

Reactant: O/C(=C/[SiH3])CCl
Product: CCl.O=C=C[SiH3]
Barrier: 93.4 ± 0.4 kcal/mol
Reaction energy: +9.5 ± 0.4 kcal/mol

Reactant: CO/C=C(/O)C[SiH3]
Product: COCC(=O)C[SiH3]
Barrier: 55.5 ± 0.5 kcal/mol
Reaction energy: -12.6 ± 0.5 kcal/mol

Reactant: CO/C=C(/O)C[SiH3]
Product: COC=C=O.C[SiH3]
Barrier: 89.4 ± 0.5 kcal/mol
Reaction energy: +25.6 ± 0.5 kcal/mol

Reactant: CCC[C@@](C)(F)[C@H](C)O
Product: C=C(CCC)C(C)O.F
Barrier: 62.7 ± 0.6 kcal/mol
Reaction energy: +19.1 ± 0.6 kcal/mol

Reactant: CCC[C@@](C)(F)[C@H](C)O
Product: C=CC(C)(F)CCC.O
Barrier: 72.0 ± 0.6 kcal/mol
Reaction energy: +15.7 ± 0.6 kcal/mol

Reactant: CCC[C@@](C)(F)[C@H](C)O
Product: C.CCCC(C)(F)C=O
Barrier: 94.5 ± 2.1 kcal/mol
Reaction energy: +13.7 ± 0.6 kcal/mol

Reactant: CSC/C(O)=C/OC(F)(F)F
Product: C=C(O)COC(F)(F)F.C=S
Barrier: 47.0 ± 0.8 kcal/mol
Reaction energy: +27.0 ± 0.8 kcal/mol

Reactant: CSC/C(O)=C/OC(F)(F)F
Product: CSCC(=O)COC(F)(F)F
Barrier: 70.5 ± 0.8 kcal/mol
Reaction energy: -7.0 ± 0.8 kcal/mol

Reactant: CSC/C(O)=C/OC(F)(F)F
Product: CSC.O=C=COC(F)(F)F
Barrier: 94.7 ± 0.8 kcal/mol
Reaction energy: +33.4 ± 0.8 kcal/mol

Reactant: COC/[O+]=C1/C=CC(=O)C(Br)=C1
Product: C/[O+]=C1/C=CC(=O)C(Br)=C1.C=O
Barrier: 62.7 ± 0.9 kcal/mol
Reaction energy: +6.4 ± 0.8 kcal/mol

Reactant: COC1(F)C/C1=C\O
Product: COC1=C(C=O)C1.F
Barrier: 55.3 ± 0.6 kcal/mol
Reaction energy: +17.2 ± 0.6 kcal/mol

Reactant: COC1(F)C/C1=C\O
Product: COC1=CC/1=C\O.F
Barrier: 64.9 ± 0.6 kcal/mol
Reaction energy: +35.6 ± 0.6 kcal/mol

Reactant: COC1(F)C/C1=C\O
Product: C=O.OCC1=C(F)C1
Barrier: 70.2 ± 0.6 kcal/mol
Reaction energy: +38.2 ± 0.6 kcal/mol

Reactant: N#C[Si-](Br)/C(=C\S)N=[NH2+]
Product: N=C=[Si](Br)/C(C=S)=N/N
Barrier: 22.0 ± 2.1 kcal/mol
Reaction energy: +8.2 ± 2.1 kcal/mol

Reactant: FC1OCN2[S+]3[CH-]C123
Product: FC1OCN=C1C=S
Barrier: 15.4 ± 2.1 kcal/mol
Reaction energy: -30.9 ± 0.6 kcal/mol

Reactant: FC1OCN2[S+]3[CH-]C123
Product: FC1=C(C=S)NCO1
Barrier: 83.1 ± 0.6 kcal/mol
Reaction energy: -20.4 ± 0.6 kcal/mol

Reactant: FC1OCN2[S+]3[CH-]C123
Product: F[C@@H]1OC=N[C@@H]1C=S
Barrier: 88.6 ± 2.1 kcal/mol
Reaction energy: -32.6 ± 0.6 kcal/mol